Isomers, calculated energies in eV (gas phase, no zero-point energy; best shapes found; machine-learned potential, ±0.02 eV)

C[C@]12CC[C@](C)(OC1)S2 < CC1=CCC(C)(CO)S1 < CC1=CCC(CO)CS1 < CC(=S)CC/C(C)=C/O < CC(=S)C/C=C(\C)CO < C=C(CO)CCC(C)=S ≈ CC(=S)/C=C\C(C)CO
0.00, 0.21, 0.33, 0.92, 1.10, 1.13, 1.13

O=C1CNCO1 < O=CCNC=O < C=NCC(=O)O < OC1=CNCO1 < O=C=CNCO
0.00, 0.08, 0.25, 1.17, 1.48

C/N=C(\C#N)CN(C)C=N < CN1C=C(C#N)N(C)NC1 < C=NN(C)C(C#N)/C=N/C
0.00, 0.81, 1.33

F[SiH2]C[C@H]1C=CC[C@@H]1S < F[C@@H]1C[C@@H]2S[C@H]1[C@@H]2C[SiH3] < FS[C@H]1CC=C[C@@H]1C[SiH3]
0.00, 2.45, 2.73

CSC(=S)CCC=O < CSC1=CCC(O)S1 < COC1CCC(=S)S1 < CSC(=S)C/C=C/O < CSC1(S)CC=CO1 < CS/C(S)=C/CC=O
0.00, 0.02, 0.08, 0.37, 0.49, 0.51

CC1=C(C)[C@H](C)[C@H](C)C1 < C=CC/C(C)=C(/C)CC < CCC(C)=C1CC(C)C1 < CC/C(C)=C(/C)C1CC1 < CC[C@]1(C)C[C@@H]2C[C@@]21C
0.00, 0.97, 1.03, 1.27, 1.34